Calculated reaction energies (gas phase, no zero-point energy; ±0.02 eV)

reaction, reaction energy (eV)
O[C@]12CO[C@@H](F)[C@H]1O2 -> O=C1CO[C@@H](F)[C@H]1O | -0.92
O[C@]12CO[C@@H](F)[C@H]1O2 -> O=C1[C@@H](O)CO[C@H]1F | -0.76
O[C@]12CO[C@@H](F)[C@H]1O2 -> O=C1COC(F)CO1 | -1.21